Reactions found by calculation (electronic energies, gas phase; from a machine-learned potential, ±0.7 kcal/mol)

CCS[C@@H](C)[C@@]1(C)[O:1][C@@H:2]1[NH2:3]>>CCS[C@@H](C)[C@@](C)([OH:1])[CH:2]=[NH:3]
broken O1–C2, N3–H4; formed O1–H4
Ea = 36.4 kcal/mol   energy change -12.6 kcal/mol